Loss of carbon monoxide: 4 computed examples (electronic energies, gas phase; products apart; closed-shell steps only; ±0.5 kcal/mol)

reaction energy in kcal/mol
C=C(OC=O)C(C)O | C=C(O)C(C)O.[C-]#[O+] | 6
C[C@@]12OC(=O)[C@]1(F)O2 | CC(=O)C(=O)F.[C-]#[O+] | -41
CCSC/N=C(/C)C(=O)S | CCSC/N=C(/C)S.[C-]#[O+] | 2
COC(=O)C(=N)F | COC(=N)F.[C-]#[O+] | 8